Computed activation energies (electronic energies, gas phase; closed-shell steps only; ±3 kJ/mol)

CS(=O)(=O)C(=O)/C=C/CO
→ CS(=O)(=O)C(=O)CCC=O: Ea = 214 kJ/mol

* * *

CO[C@@]1(O)NO[C@@H](O)CO1
→ COC(=O)NOC(O)CO: Ea = 171 kJ/mol
→ CO.O=C1NOC(O)CO1: Ea = 188 kJ/mol  (loss of methanol)
→ COC(O)(NO)OCC=O: Ea = 208 kJ/mol
→ COC1=NOC(O)CO1.O: Ea = 221 kJ/mol  (loss of water)

* * *

C=N/C(=N/O)SC
→ CSC1=NCN1O: Ea = 146 kJ/mol  (ring closure (ring of 4))
→ C.C=NC(=S)N=O: Ea = 310 kJ/mol  (loss of methane)